Computed reactions and their energies (electronic energies, gas phase; reactants and products apart; closed-shell steps only; from a machine-learned potential)

Clc1cc[nH:2]c(=[O:1])c1>>Clc1cc[n:2]c([OH:1])c1
broken N2-H3; formed O1-H3
ΔE = -0.02 ± 0.02 eV

O=c1[cH:1]c(Cl)cc[nH:2]1>>O=C1[CH2:1]C(Cl)=CC=[N:2]1
broken N2-H3; formed C1-H3
ΔE = 1.00 ± 0.02 eV

O=c1[cH:1][c:2](Cl)[cH:3]c[nH:4]1>>O=C1[C@H:1]2[C@H:2](Cl)[C@H:3]2C=[N:4]1
broken N4-H5; formed C1-C3, C2-H5
ΔE = 1.57 ± 0.02 eV

O=[c:1]1[cH:2][c:3](Cl)cc[nH:4]1>>O=[C:1]=[C:2]1[CH:3](Cl)C=C[NH:4]1
broken C1-N4, C2-H5; formed C2-N4, C3-H5
ΔE = 2.07 ± 0.02 eV

C[BH2-]OC(C[c:2]1cc[cH:3]s1)=[NH2+:1]>>C[BH2-]OC1=[NH+:1][C:2]2(C=C[CH2:3]S2)C1
broken N1-H4; formed N1-C2, C3-H4
ΔE = 1.24 ± 0.03 eV

C[BH2-][O:2]C(=[NH2+])[CH2:1]c1cccs1>>C[BH2-][OH+:2]/C(N)=[CH:1]/c1cccs1
broken C1-H3; formed O2-H3
ΔE = 1.32 ± 0.03 eV

C[BH2-]OC(=[NH2+])[CH2:1][c:2]1ccc[s:3]1>>C[BH2-]OC(=[NH2+])/[CH:1]=[CH:2]\C=C/C=[S:3]
broken C1-H4, C2-S3; formed C2-H4
ΔE = 1.49 ± 0.03 eV

C[BH2-:6][O:3][C:2]([CH2:1]c1scc[cH:5]1)=[NH2+:4]>>C1=C[CH2:5]C(=[CH2:1])S1.C[BH2:6].[C:2](=[O:3])=[NH:4]
broken C1-C2, O3-B6, N4-H7; formed C5-H7
ΔE = 2.49 ± 0.03 eV

C[BH2-]OC(C[c:2]1scc[cH:3]1)=[NH2+:1]>>C[BH2-]OC1=[NH+:1][C@H:3]2C=CS[C@@H:2]2C1
broken N1-H4; formed N1-C3, C2-H4
ΔE = 0.95 ± 0.03 eV

C[BH2-:5][O:3][C:2]([CH2:1]c1cccs1)=[NH2+:4]>>C[BH2:5].[C:2](=[O:3])=[NH:4].c1csc([CH3:1])c1
broken C1-C2, O3-B5, N4-H6; formed C1-H6
ΔE = 1.59 ± 0.03 eV

C/C(=[C:3](/C)C(C=O)[C:2]#[CH:1])[OH:4]>>CC([C@:3]1(C)[C@@H](C=O)[C:2]1=[CH2:1])=[O:4]
broken O4-H5; formed C1-H5, C2-C3
ΔE = -0.47 ± 0.02 eV

C/C(O)=C(/C)[CH:3](C=[O:4])[C:2]#[CH:1]>>C/C(O)=C(/C)[c:3]1c[o:4][cH:1][cH:2]1
broken C3-H5; formed C1-O4, C2-H5
ΔE = -1.55 ± 0.02 eV

C#C[CH:1](C=[O:2])/C(C)=C(\C)O>>C#C[C:1](=C\[OH:2])/C(C)=C(\C)O
broken C1-H3; formed O2-H3
ΔE = -0.10 ± 0.02 eV

C/C([CH:3](C=O)[C:2]#[CH:1])=[C:4](/C)O>>CC1=[C:3](C=O)[CH:2]=[CH:1][C:4]1(C)O
broken C3-H5; formed C1-C4, C2-H5
ΔE = -1.58 ± 0.02 eV

C[C:3]12O[S+:4]1[C-:5]2C.Cc1c[cH:1]c([OH:2])o1>>CC1=C[C@H:1]([C@:3]2(C)O[S:4][C@H:5]2C)C(=[O:2])O1
broken O2-H6, C3-S4; formed C1-C3, H6-C5
ΔE = -1.49 ± 0.04 eV

C[C:3]12O[S+:4]1[C-:5]2C.C[c:1]1cc[c:2](O)o1>>C[C@@:1]12C=C[C@@:2](O)(O1)[C@@:5]1(C)[C@:3]2(C)O[S:4]1
broken C3-S4; formed C1-C3, C2-C5
ΔE = -0.72 ± 0.04 eV

C[C:2]12O[S+:3]1[C-:4]2C.Cc1ccc([OH:1])o1>>Cc1ccc([O:1][C@:2]2(C)O[S:3][C@H:4]2C)o1
broken O1-H5, C2-S3; formed O1-C2, H5-C4
ΔE = -0.81 ± 0.04 eV